Calculated barriers (gas phase, electronic energies; relative to separate molecules; ±3 kJ/mol)

{"reactant": "CCC(/N=N/S)C1=CC1", "reactions_kj_mol": [{"product": "CCC(NN=S)C1=CC1", "barrier": 125, "type": "[1,3] hydrogen shift"}, {"product": "CCC1=NN(S)[C@@H]2C[C@H]12", "barrier": 246}, {"product": "CC/C(=[NH+]/[N-]S)C1=CC1", "barrier": 248, "type": "[1,2] hydrogen shift"}, {"product": "CC/C(=N/NS)C1=CC1", "barrier": 252, "type": "[1,3] hydrogen shift"}]}


{"reactant": "C=CCCC(O)(Br)OC", "reactions_kj_mol": [{"product": "Br.C=CCCC(=O)OC", "barrier": 54, "type": "loss of hydrogen bromide"}, {"product": "C=CCCC(=O)Br.CO", "barrier": 181, "type": "loss of methanol"}, {"product": "CO[C@@]1(Br)CC[C@@H](C)O1", "barrier": 222}, {"product": "C=CCC(O)(CBr)OC", "barrier": 246}, {"product": "COC1(Br)CCCCO1", "barrier": 289}, {"product": "C=CC/C=C(/Br)OC.O", "barrier": 309, "type": "loss of water"}]}


{"reactant": "CNN=C=O.NC1(N)CSC1", "reactions_kj_mol": [{"product": "CN/N=C(/O)NC1(N)CSC1", "barrier": 113, "type": "addition"}, {"product": "C[NH+]1N=C([O-])CC(N)(N)CS1", "barrier": 264}]}